Calculated reactions, lowest barriers found (gas phase, no zero-point energy; reactants and products apart; closed-shell steps only; ±0.6 kcal/mol)

reaction, barrier, reaction energy (kcal/mol)
CO[C@]1(N)CN[C@@H]1Br >> Br.COC1(N)C=NC1  27.6  21.5
CO[C@]1(N)CN[C@@H]1Br >> COC(=N)C[NH2+][CH-]Br  56.9  38.3
CO[C@]1(N)CN[C@@H]1Br >> CO.N=C1CNC1Br  60.6  18.2
CO[C@]1(N)CN[C@@H]1Br >> CO.NC1=CNC1Br  71.5  25.5
CO[C@]1(N)CN[C@@H]1Br >> COC1([NH3+])CN[C-]1Br  75.6  67.5
CO[C@]1(N)CN[C@@H]1Br >> COC1=CNC1Br.N  81.0  26.2
B1OC=CO1.ONC1O[SiH2]1 >> ON([C@H]1COBO1)[C@H]1O[SiH2]1  51.6  -19.1
B1OC=CO1.ONC1O[SiH2]1 >> B1OC[C@H](ON[C@H]2O[SiH2]2)O1  55.0  -20.0
C=C(N)N(C)O.ClC1CCS1 >> C=C(N)[N+](C)([O-])C(Cl)CCS  44.3  3.1
C=C(N)N(C)O.ClC1CCS1 >> C=C(N)N(C)OCCC(S)Cl  55.0  -14.6